Easiest reactions found, calculated (electronic energies, gas phase; products apart; closed-shell steps only)

**CO[C@H]1[C@@H](C)C[C@]1(C)Cl**

| product | barrier (eV) | reaction energy (eV) |
|---|---|---|
| CO[C@@H]1C(C)=C[C@@H]1C.Cl | 2.50 ± 0.03 | 1.02 ± 0.03 |

* * *

**CC(C)(Cl)C(C)(O)ON**

| product | barrier (eV) | reaction energy (eV) |
|---|---|---|
| CC(=O)C(C)(C)Cl.NO | 2.00 ± 0.03 | 0.51 ± 0.03 |
| C=C(C)C(C)(O)ON.Cl | 2.18 ± 0.03 | 0.83 ± 0.03 |
| C=C(O)C(C)(C)Cl.NO | 2.86 ± 0.03 | 0.98 ± 0.03 |
| CC(=O)ON.CC(C)Cl | 3.47 ± 0.03 | -0.01 ± 0.03 |
| C.CC(C)(Cl)C(=O)ON | 3.62 ± 0.03 | 0.03 ± 0.03 |

* * *

**C[C@H]1CC[C@H]1P(C)F**

| product | barrier (eV) | reaction energy (eV) |
|---|---|---|
| CC1CCC=P1(C)F | 1.98 ± 0.02 | -0.06 ± 0.02 |
| C=CC.C=CP(C)F | 2.80 ± 0.09 | 0.94 ± 0.02 |
| C=P[C@@H]1CC[C@@H]1C.F | 2.88 ± 0.02 | 1.90 ± 0.02 |

* * *

**C=C=CC(Cl)C(=C)C**

| product | barrier (eV) | reaction energy (eV) |
|---|---|---|
| C=C1C[C@@]2(C)[C@@H](Cl)[C@@H]12 | 1.49 ± 0.03 | -0.03 ± 0.02 |
| C#C/C=C/C(=C)C.Cl | 1.98 ± 0.03 | 0.52 ± 0.02 |
| C#CC.C=C/C=C/Cl | 3.01 ± 0.02 | 0.99 ± 0.02 |